Hydrogen transfer between molecules: 7 computed examples (gas phase, electronic energies; relative to separate molecules)

(barrier; kJ/mol)
- CNNC(C)C.FC(Cl)N=S → CN[NH2+]C(C)C.F/C(Cl)=N/[S-]: 39 ± 9
- COC(=O)OCN(C)C.O=[O+][O-] → COC(=O)OC=[N+](C)C.[O-]OO: 62 ± 9
- COC(=O)OCN.O=[O+][O-] → COC(=O)OC=[NH2+].[O-]OO: 106 ± 9
- COC(=O)OCNC(C)=O.O=[O+][O-] → COC(=O)O/C=[NH+]/C(C)=O.[O-]OO: 110 ± 9
- C=C=C=NSC.NCC(F)=S → C=C=C/N=[S+]/C.N/C=C(\F)[S-]: 125 ± 3
- C=CC=C=NC.NCC(F)=S → C/C=C\C#[N+]C.N/C=C(\F)[S-]: 126 ± 3
- CN.COC(=O)OC[N+](=O)[O-] → C=[NH2+].COC(=O)OCN([O-])O: 191 ± 9